Isomers by computed energy, kcal/mol (gas phase, no zero-point energy; best shapes found; ±0.6 kcal/mol)

C[C@H](N)[C@@]1(CCN)NC1=O  0.0
C[C@H](N)[C@]1(CCN)NC1=O  3.3
CC(N)/C(CCN)=C1/NO1  49.8

O=C1CCC(=S)C1CO  0.0
O=C1CC=C(S)C1CO  1.2
O=C1C[C@H]2OC[C@@H]1[C@H]2S  2.3
OCC1=C(O)CC=C1S  9.3
O=C(CC=C=S)CCO  21.0
O=C/C=C\C(S)=C\CO  25.9